Computed reactions, easiest found (gas phase, no zero-point energy)

product, barrier, reaction energy (kJ/mol)

From CCC1=C[C@H]2S[C@@]12C
CCC1=C(C)[C@@H]2S[C@H]12	82 ± 3	-5 ± 2  ([1,3] shift of a group)
CCc1ccsc1C	162 ± 9	-222 ± 2  (ring opening)
C/C=C1\C=CC1(C)S	171 ± 2	-34 ± 2
CCC1=C(C)C(=S)C1	222 ± 9	-86 ± 2